Reactions found by calculation (gas phase, no zero-point energy; reactants and products apart; closed-shell steps only; from a machine-learned potential)

CP[C:5](F)([OH:6])[Cl:7].O=C1[C:2](=[CH2:1])[CH:3]=[CH:4]1>>CP[C:5](F)=[O:6].O=C1[C@:2]2([CH3:1])[C@H:3]([Cl:7])[C@H:4]12
broken C5–Cl7, O6–H8; formed C1–H8, C2–C4, C3–Cl7
ΔE = -2.2 ± 0.8 kcal/mol   barrier 32.9 ± 0.8 kcal/mol

C[PH:3]C(O)(F)Cl.O=C1C(=[CH2:1])C=[CH:2]1>>C[P:3](C(O)(F)Cl)[CH2:1]C1=C[CH2:2]C1=O
broken P3–H4; formed C1–P3, C2–H4
ΔE = -31.6 ± 0.8 kcal/mol   barrier 34.3 ± 2.2 kcal/mol

C=C1C=C[C:1]1=[O:2].CPC(F)(Cl)[OH:3]>>C=C1C=C[C@@:1]1([OH:2])[O:3][C@@](F)(Cl)PC
broken O3–H4; formed C1–O3, O2–H4
ΔE = -1.2 ± 0.8 kcal/mol   barrier 35.1 ± 0.9 kcal/mol

C=C1C(=O)[CH:2]=[CH:1]1.CPC(F)(Cl)[OH:3]>>C=C1C(=O)[CH2:2][C@H:1]1[O:3][C@@](F)(Cl)PC
broken O3–H4; formed C1–O3, C2–H4
ΔE = -16.6 ± 0.8 kcal/mol   barrier 46.6 ± 0.8 kcal/mol

CPC(F)(Cl)[OH:3].O=C1C=C[C:2]1=[CH2:1]>>CP[C@](F)(Cl)[O:3][CH2:1][C@H:2]1C=CC1=O
broken O3–H4; formed C1–O3, C2–H4
ΔE = -14.2 ± 0.8 kcal/mol   barrier 53.7 ± 0.8 kcal/mol

OC[C:3](C[CH:2]=[CH2:1])=[C:4]=S>>OC[C@:3]12C[C@H:2]1[CH2:1][C:4]2=S
formed C1–C4, C2–C3
ΔE = 0.2 ± 0.6 kcal/mol   barrier 26.8 ± 0.6 kcal/mol

O[CH2:4]C(C[CH:2]=[CH2:1])=[C:3]=S>>O/[CH:4]=C1/C[CH:2]([CH3:1])[C:3]1=S
broken C4–H5; formed C1–H5, C2–C3
ΔE = -18.9 ± 0.6 kcal/mol   barrier 53.7 ± 0.6 kcal/mol

S=C=C(C[CH:2]=[CH2:1])C[OH:3]>>S=C=C1C[CH:2]([CH3:1])[O:3]C1
broken O3–H4; formed C1–H4, C2–O3
ΔE = -13.4 ± 0.6 kcal/mol   barrier 56.0 ± 0.6 kcal/mol

C=CCC(C[OH:3])=[C:1]=[S:2]>>C=CCC1=[C:1]([SH:2])[O:3]C1
broken O3–H4; formed C1–O3, S2–H4
ΔE = 10.4 ± 0.6 kcal/mol   barrier 58.1 ± 0.6 kcal/mol

S=C=C(C[CH:2]=[CH2:1])C[OH:3]>>S=C=C1C[CH2:2][CH2:1][O:3]C1
broken O3–H4; formed C1–O3, C2–H4
ΔE = -13.5 ± 0.6 kcal/mol   barrier 67.5 ± 0.6 kcal/mol

C=CC[C:1](C[OH:3])=[C:2]=S>>C=CC[CH:1]1C[O:3][C:2]1=S
broken O3–H4; formed C1–H4, C2–O3
ΔE = -10.7 ± 0.6 kcal/mol   barrier 73.1 ± 0.6 kcal/mol

CC(=C=[C:1]=C/C(N)=N\[OH:2])C=O>>CC(=C=[CH:1]/C=C(/N)N=[O:2])C=O
broken O2–H3; formed C1–H3
ΔE = 5.5 ± 0.8 kcal/mol   barrier 35.4 ± 0.8 kcal/mol

O=C1C(=[NH:1])OC[SiH2][SiH2:2]1>>[O-]C1=[SiH:2][SiH2]COC1=[NH2+:1]
broken Si2–H3; formed N1–H3
ΔE = 14.2 ± 0.6 kcal/mol   barrier 46.0 ± 0.7 kcal/mol

O=C1[SiH2][SiH2]C[O:3][C:2]1=[NH:1]>>O=C([SiH2][SiH2]C[OH:3])[C:2]#[N:1]
broken N1–H4, C2–O3; formed O3–H4
ΔE = 0.9 ± 0.6 kcal/mol   barrier 57.2 ± 0.6 kcal/mol

N=[C:1]1C(=[O:4])[SiH2][SiH2][CH2:3][O:2]1>>N=[C:1]=C([SiH2][SiH2][CH:3]=[O:2])[OH:4]
broken C1–O2, C3–H5; formed O4–H5
ΔE = 24.7 ± 0.6 kcal/mol   barrier 63.4 ± 0.6 kcal/mol

C(=[N:3][NH:2][CH3:1])=[NH:4]>>C(#[N:3])[NH2:4].[CH2:1]=[NH:2]
broken C1–H5, N2–N3; formed N4–H5
ΔE = -13.2 ± 0.4 kcal/mol   barrier 39.7 ± 0.4 kcal/mol

C[NH:1]N=C=[NH:2]>>C/[N:1]=N/[C][NH2:2]
broken N1–H3; formed N2–H3
ΔE = 21.5 ± 0.3 kcal/mol   barrier 54.2 ± 0.3 kcal/mol

C=C([C@@H](C)O)[C@H](C)/[CH:1]=[N:2]/[NH2:3]>>C=C([C@@H](C)O)[C@H](C)[C:1]#[N:2].[NH3:3]
broken C1–H4, N2–N3; formed N3–H4
ΔE = -19.1 ± 0.7 kcal/mol   barrier 60.9 ± 0.7 kcal/mol

C[C@@H](O)[C:2]([C@H](C)/[CH:3]=N/[NH2:4])=[CH2:1]>>C[C@@H](O)[C@@:2]1([CH3:1])[C@H](C)[C@H:3]1N=[NH:4]
broken N4–H5; formed C1–H5, C2–C3
ΔE = 9.5 ± 0.7 kcal/mol   barrier 62.1 ± 0.7 kcal/mol

C=C([C@@H](C)O)[C@H:1](C)/C=[N:2]/N>>C=C(C(C)O)/[C:1](C)=C/[NH:2]N
broken C1–H3; formed N2–H3
ΔE = 6.4 ± 0.7 kcal/mol   barrier 67.2 ± 0.7 kcal/mol

C=C([C@H](C)/C=N/N)[C@@H:1]([CH3:2])[OH:3]>>C=C(C(C)/C=N/N)[CH:1]=[O:3].[CH4:2]
broken C1–C2, O3–H4; formed C2–H4
ΔE = 8.1 ± 0.7 kcal/mol   barrier 88.1 ± 0.7 kcal/mol

CO[C:1]1=NN=N[CH2:2]1>>CO[CH:1]1N=NN=[CH:2]1
broken C2–H3; formed C1–H3
ΔE = 14.9 ± 0.5 kcal/mol   barrier 38.6 ± 0.5 kcal/mol

COC1=NN=[N:1][CH2:2]1>>COc1nn[nH:1][cH:2]1
broken C2–H3; formed N1–H3
ΔE = -14.3 ± 0.5 kcal/mol   barrier 38.6 ± 0.5 kcal/mol

COC1=[N:1][N:2]=[N:3][CH2:4]1>>COC1=[N:1][CH2:4]1.[N:2]#[N:3]
broken N1–N2, N3–C4; formed N1–C4
ΔE = -16.6 ± 0.5 kcal/mol   barrier 40.9 ± 2.1 kcal/mol

C[NH:1]/N=C/CF.O=C(O)[N:3]=[CH2:2]>>C[N:1](/N=C/CF)[CH2:2][NH:3]C(=O)O
broken N1–H4; formed N1–C2, H4–N3
ΔE = -32.2 ± 0.8 kcal/mol   barrier 22.0 ± 0.8 kcal/mol

CN/N=[CH:1]/CF.OC(N=[CH2:2])=[O:3]>>CN/N=[C:1](/CF)[CH2:2]N=C(O)[OH:3]
broken C1–H4; formed C1–C2, H4–O3
ΔE = -17.9 ± 0.8 kcal/mol   barrier 29.1 ± 0.8 kcal/mol

C[C:1](N)([NH2:2])[S:3]C(N)=[O:4]>>C[C:1](N)=[NH:2].NC(=[S:3])[OH:4]
broken C1–S3, N2–H5; formed O4–H5
ΔE = 12.3 ± 0.6 kcal/mol   barrier 5.9 ± 0.6 kcal/mol

CC(N)(N)SC([NH2:1])=[O:2]>>CC(N)(N)SC(=[NH:1])[OH:2]
broken N1–H3; formed O2–H3
ΔE = 15.5 ± 0.6 kcal/mol   barrier 48.0 ± 0.6 kcal/mol

C=NB[C:3](C)=[O:4].Nc1n[nH][cH:1]c1[OH:2]>>C=NB[C@:3](C)([C@@H:1]1NN=C(N)C1=[O:2])[OH:4]
broken O2–H5; formed C1–C3, H5–O4
ΔE = -11.4 ± 0.9 kcal/mol   barrier 12.9 ± 0.9 kcal/mol

O=[C:1]=C1O[C@@H:2](Cl)[C@H:3]2C[N:4]12>>O=[CH:1]C1=[N:4]C[CH:3]=[C:2](Cl)O1
broken C2–H5, C3–N4; formed C1–H5
ΔE = -39.4 ± 0.6 kcal/mol   barrier 42.9 ± 0.6 kcal/mol

O=C=C1O[C@@H:1]([Cl:2])[C@@H:3]2N1[CH2:4]2>>O=C=C1O[CH:1]=[CH:3]N1[CH2:4][Cl:2]
broken C1–Cl2, C3–C4; formed Cl2–C4
ΔE = -4.5 ± 0.7 kcal/mol   barrier 64.9 ± 0.6 kcal/mol

NC#C/N=N/C(=O)[CH:1]1NC[S:2]1>>NC#C/N=N/C(=O)/[CH:1]=[NH+]/C[S-:2]
broken C1–S2
ΔE = 17.2 ± 0.8 kcal/mol   barrier 31.2 ± 2.1 kcal/mol